Lowest calculated barriers found (gas phase, electronic energies; reactants and products apart; closed-shell steps only)

product, barrier, reaction energy (kcal/mol)

Start: C=NC1=C(C)N(F)SCB1
C=N[C@]12BCSN1[C@@]2(C)F	12.7 ± 0.7	-29.0 ± 0.7


Start: CCC(Cl)ON
C/C=C/ON.Cl	38.6 ± 0.4	+22.1 ± 0.4  (loss of hydrogen chloride)
CCC(N)OCl	58.4 ± 0.4	+1.8 ± 0.4
CC(Cl)CON	68.0 ± 0.4	+4.5 ± 0.4
CCC(=O)Cl.N	73.3 ± 0.4	-39.3 ± 0.4  (loss of ammonia)


Start: CC(=O)C(C(C)=O)=C(C)N
CC(=N)/C(C(C)=O)=C(/C)O	7.1 ± 0.7	+6.3 ± 0.7  ([1,5] hydrogen shift)
C.CC(=N)C(=C=O)C(C)=O	65.0 ± 0.7	+24.9 ± 0.7  (loss of methane)
C=C(O)/C(C(C)=O)=C(/C)N	69.4 ± 0.7	+17.0 ± 0.7  ([1,3] hydrogen shift)
C.C=C(N)C(=C=O)C(C)=O	75.9 ± 0.7	+32.0 ± 0.7  (loss of methane)


Start: C/C=C\C(=C/N)C(C)C
C=C/C=C(\CN)C(C)C	43.7 ± 0.7	+5.3 ± 0.6  ([1,5] hydrogen shift)
CC(C)C1=C[C@H](C)[C@H]1N	57.8 ± 0.6	+9.8 ± 0.7  (ring closure (ring of 4))
C=CC.CCC=C=CN	71.4 ± 0.6	+41.3 ± 0.6  (loss of propene)


Start: CCCC(F)(Cl)N(C)C
CC/C=C(\F)N(C)C.Cl	25.4 ± 0.6	+21.8 ± 0.6  (loss of hydrogen chloride)
CCC(F)(CCl)N(C)C	69.4 ± 0.6	+4.3 ± 0.6
CC/C=C(/F)Cl.CNC	78.0 ± 0.6	+33.1 ± 0.6  (loss of dimethylamine)


Start: C[C@H]1S[C@@H](F)[C@H]1N
C/C=C\N.FC=S	55.8 ± 2.1	+24.2 ± 0.5  (retro-[2+2] cycloaddition)
C=C[C@H](N)[C@H](F)S	63.8 ± 2.1	+9.2 ± 0.5
CC=S.N/C=C\F	65.9 ± 2.1	+27.8 ± 0.5  (retro-[2+2] cycloaddition)
CC(=S)C(N)CF	72.0 ± 2.1	+2.9 ± 0.5
N[C@H]1CCS[C@H]1F	80.5 ± 0.5	-13.4 ± 0.5
CC(S)/C(N)=C/F	85.0 ± 0.5	+2.1 ± 0.5
CCSC(F)C=N	96.6 ± 0.5	+5.1 ± 0.5


Start: C=NCNC.N#CCOC#N
C=NC/N=C(/COC#N)NC	39.4 ± 0.8	-18.8 ± 0.8


Start: CS[C@@]1(C)[C@H]2C[C@H]21
C=C1[C@@H]2C[C@H]12.CS	64.6 ± 0.6	+32.3 ± 0.5  (loss of methanethiol)